Calculated relative energies of isomers, eV (gas phase, electronic energies; best shapes found; machine-learned potential, ±0.018 eV)

isomer,energy
O=C1CCCCC1O,0.00
O/C=C1/CCCC1O,0.77
O=CCCCCC=O,0.83
OC1C=CCCCO1,1.15
O=CCCC/C=C/O,1.22

---

isomer,energy
CO/C=N/C/C=C(/C)S,0.00
COCN1CC1C(C)=S,0.94
C=NC/C=C(/C)SOC,1.03

---

isomer,energy
C=CC(Br)CO,0.00
OC/C=C\CBr,0.14
BrCCC1CO1,0.50

---

isomer,energy
[SiH3]/C=C/CBr,0.00
C=CC([SiH3])Br,0.07
[SiH3][C@@H]1C[C@H]1Br,0.35

---

isomer,energy
CC(=O)O/C=C/CBr,0.00
C=CC(Br)OC(C)=O,0.06
CC(=O)C(C=O)CBr,0.10
C=C(O)O/C=C/CBr,1.14

---

isomer,energy
C=CCC(=O)F,0.00
CC(F)C=C=O,0.62
O=C1CC(F)C1,0.68
OC1=CC(F)C1,1.20